Calculated reactions, lowest barriers found (electronic energies, gas phase; relative to separate molecules)

reactant: C=CC=C.O=C1C=CC(=O)C=C1
product: O=C1C=CC2(C=C1)CC=CCO2
barrier: 25.7 ± 0.5 kcal/mol
reaction energy: -17.8 ± 0.5 kcal/mol

reactant: C=CC=C.O=C1C=CC(=O)C=C1
product: C=C=CCC1CC(=O)C=CC1=O
barrier: 37.4 ± 0.5 kcal/mol
reaction energy: -7.2 ± 0.5 kcal/mol

reactant: C=CC=C.O=C1C=CC(=O)C=C1
product: C=C=CCC1(O)C=CC(=O)C=C1
barrier: 43.1 ± 0.5 kcal/mol
reaction energy: 3.1 ± 0.5 kcal/mol

reactant: C=CC=C.O=C1C=CC(=O)C=C1
product: C=C[C@H]1C[C@@H]2C=C(C=CC2=O)O1
barrier: 54.2 ± 0.5 kcal/mol
reaction energy: 34.1 ± 0.5 kcal/mol

reactant: C=CC=C.O=C1C=CC(=O)C=C1
product: C=C[C@H]1C[C@H]2C=C(C=CC2=O)O1
barrier: 54.2 ± 0.5 kcal/mol
reaction energy: 37.9 ± 0.5 kcal/mol

reactant: C=CC=C.CN(C)C1=CC(=O)C=CC1=O
product: CN(C)C1=CC(=O)[C@H]2CC=CC[C@H]2C1=O
barrier: 17.5 ± 1.1 kcal/mol
reaction energy: -41.1 ± 1.1 kcal/mol

reactant: C=CC=C.CN(C)C1=CC(=O)C=CC1=O
product: C=C=CCC1(O)C=CC(=O)C(N(C)C)=C1
barrier: 47.0 ± 1.1 kcal/mol
reaction energy: 6.4 ± 1.1 kcal/mol